Isomers, calculated energies in kcal/mol (gas phase, no zero-point energy; best shapes found; from a machine-learned potential, ±0.6 kcal/mol)

| isomer | energy |
|---|---|
| CC(Br)C1(C(N)=O)CC1 | 0 |
| CC(Br)C1(C(=N)O)CC1 | 16 |
| C=C(/C=C(\N)O)C(C)Br | 19 |
| C=C/C(=C(\N)O)C(C)Br | 19 |
| C[C@@H](Br)[C@@]1(O)CC=C1N | 25 |
| C[C@@H](Br)[C@]12C[C@@H]1[C@]2(N)O | 45 |

| isomer | energy |
|---|---|
| CC[C@@H]1CS[C@](C)(Br)[C@@H]1C | 0 |
| CC[C@@H]1CS[C@@]1(C)[C@H](C)Br | 10 |
| CCC(CS)/C(C)=C(/C)Br | 17 |

| isomer | energy |
|---|---|
| C/N=C\C1CCC(=S)OC1 | 0 |
| C/N=C\C1CC=C(S)OC1 | 7 |
| C=N/C=C/CCC(=S)OC | 10 |
| C=N/C=C/COC(=S)CC | 17 |
| C/N=C\C(CO)CC=C=S | 24 |

| isomer | energy |
|---|---|
| C[C@@H]1C(=O)OCCO[C@@H]1C | 0 |
| C=CO[C@@H](C)[C@@H](C)C(=O)O | 2 |
| CC1=C(O)OCCOC1C | 21 |
| CC(=C=O)C(C)OCCO | 29 |
| C=C/C(C)=C(/O)OCCO | 30 |

| isomer | energy |
|---|---|
| C[C@]1(Br)S[C@@H](O)[C@]1(S)Cl | 0 |
| C[C@@](S)(Br)[C@@](S)(Cl)C=O | 0 |
| C[C@@](S)(Br)[C@]1(Cl)S[C@@H]1O | 3 |
| CC(S)(Br)/C(=C/[O-])[SH+]Cl | 25 |

| isomer | energy |
|---|---|
| C=C(CS)/C(C)=C(/C)N | 0 |
| C=C(/C(C)=C/S)C(C)N | 2 |
| C/C(CS)=C1\CC1(C)N | 19 |